Calculated reactions (electronic energies, gas phase; relative to separate molecules; from a machine-learned potential)

Start: CC(=O)[C@H](C=O)[C@@H](C)OCF
* C/C(O)=C\C=O.C=COCF, Ea = 53 ± 1 kcal/mol
* C=C=O.CC(/C=C\O)OCF, Ea = 56 ± 1 kcal/mol
* C=C(O)[C@H](C=O)[C@@H](C)OCF, Ea = 70 ± 1 kcal/mol


Start: C/C=C/NN.N#CC1SCS1
* CC(/C=N/N)C(=N)C1SCS1, Ea = 23 ± 1 kcal/mol
* CC(CNN)N=C=C1SCS1, Ea = 44 ± 1 kcal/mol
* CC(C=N)/N=C(\N)C1SCS1, Ea = 59 ± 1 kcal/mol


Start: CC1(C#CCl)N=CCS1
* CC1=C=C(Cl)SCC=N1, Ea = 47 ± 1 kcal/mol
* C#CCl.Cc1nccs1, Ea = 50 ± 1 kcal/mol
* C=C(C#CCl)/N=C\CS, Ea = 55 ± 2 kcal/mol
* C/C(C#CCl)=N/CC=S, Ea = 58 ± 1 kcal/mol